Easiest reactions found, calculated (electronic energies, gas phase; machine-learned potential, ±0.5 kcal/mol)

**CC(=O)C1(C(C)=O)C=C1C**
* C=C=C/C(C(C)=O)=C(/C)O, reaction energy -8 kcal/mol; barrier 38 kcal/mol
* C=C=CC(C(C)=O)C(C)=O, reaction energy -11 kcal/mol; barrier 68 kcal/mol